Calculated reactions, lowest barriers found (gas phase, no zero-point energy; reactants and products apart; from a machine-learned potential)

product, barrier, reaction energy (kcal/mol)

**CC(=O)CO.Cl**
CC(O)(Cl)CO	17.9 ± 0.4	-10.4 ± 0.4
CC(=O)CCl.O	54.1 ± 0.4	-2.2 ± 0.4
C.O=C(Cl)CO	62.5 ± 0.4	0.3 ± 0.4

* * *

**C[SiH]1OCCCC1=O**
C/[Si-]=[O+]/CCCC=O	52.8 ± 0.6	33.4 ± 0.6
C[SiH]1OCCC=C1O	66.2 ± 0.6	3.5 ± 0.6
C=CO[SiH](C)C(=C)O	68.8 ± 0.6	20.9 ± 0.6
C[Si]1=C(O)CCCO1	71.5 ± 0.6	35.0 ± 0.6
C=CCC(=O)[SiH](C)O	74.0 ± 0.6	6.8 ± 0.6

* * *

**O=C(O)CC(=S)OCc1cccs1**
C=C1SC=CC1SC(=O)CC(=O)O	33.1 ± 0.9	6.7 ± 0.9
OC1=CC(=S)OCC2(CC=CS2)O1	59.6 ± 0.9	33.4 ± 0.9
O=C(O)/C=C1\OC[C@@H]2SC=C[C@H]2S1	62.2 ± 0.9	19.9 ± 0.9
OC1(O)CC(=S)OC=C2SC=CC21	75.0 ± 0.9	26.9 ± 0.9
CC(=S)OCc1cccs1.O=C=O	80.1 ± 0.9	-8.0 ± 0.9
O=C(O)CC(=S)OCC=C=CC=S	106.6 ± 0.9	50.2 ± 0.9

* * *

**C=CNNC.N#CSCCF**
CN/N=C\C/N=C/SCCF	38.9 ± 0.8	-15.1 ± 0.8
CN/C(=N\CC=N)SCCF	48.0 ± 0.8	-38.6 ± 0.8

* * *

**C=C(C)C(C)(Br)OC**
Br.C=C(C)C(=C)OC	26.1 ± 0.6	17.4 ± 0.6
C=O.CC(C)=C(C)Br	53.8 ± 0.6	12.9 ± 0.6
C=C(C)C(=C)Br.CO	72.9 ± 0.6	19.8 ± 0.6
COC(C)(Br)C1CC1	81.5 ± 2.1	7.4 ± 0.6

* * *

**N=C=C=CCl.NC1C2=C1[SiH2]2**
N#C/C(=C/Cl)[C@@]12[SiH2][C@@H]1[C@@H]2N	-1.2 ± 0.7	-97.7 ± 0.7

* * *

**OCC(F)F.c1ccncc1**
FC(F)COC1C=CC=CN1	39.1 ± 0.8	10.3 ± 0.8
FC(F)COC1CC=CC=N1	64.6 ± 0.8	13.1 ± 0.8
FC(F)COC1C=CN=CC1	64.7 ± 0.8	18.2 ± 0.8
O[C@@H](C(F)F)[C@H]1C=CCC=N1	70.2 ± 0.8	6.7 ± 0.8
OCC(F)(F)C1C=CCC=N1	73.2 ± 0.8	5.1 ± 0.8
OCC(F)(F)C1C=CNC=C1	86.1 ± 0.8	1.7 ± 0.8

* * *

**O=C(O)CCOC(=S)CCCl**
C=CC(=O)O.O=C(S)CCCl	44.1 ± 0.8	13.7 ± 0.8
O=C(O)CCO/C(S)=C\CCl	61.9 ± 0.8	15.7 ± 0.8
O=CCC(=O)O.S=CCCCl	76.2 ± 0.8	25.9 ± 0.8
CCOC(=S)CCCl.O=C=O	77.3 ± 0.8	-6.0 ± 0.8
O=C1CCOC(CCCl)SO1	78.0 ± 0.8	23.5 ± 0.8
O.O=C=CCOC(=S)CCCl	79.0 ± 0.8	37.5 ± 0.8
O=C(O)CCO.S=C=CCCl	79.2 ± 0.8	33.4 ± 0.8